Calculated reactions, lowest barriers found (gas phase, no zero-point energy; products apart; ±3 kJ/mol)

Start: C[C@@H](N)C1=C[C@H](O)C1=O

| product | barrier (kJ/mol) | reaction energy (kJ/mol) |
|---|---|---|
| CC(N)C(=C=O)/C=C/O | 109 | -3 |
| CC(N)C(=C=O)/C=C\O | 165 | -10 |
| C[C@@H](N)C1=C[C@@H]2O[C@]12O | 225 | 176 |
| C/C=C1/C=C(O)C1=O.N | 292 | 38 |
| C/C(N)=C1/C=CC1=O.O | 337 | 25 |
| CC(N)C1=CC(O)=C1O | 405 | 195 |